[R]C=CCCl with isoprene ([4+2] cycloaddition): calculated barriers for 9 substituents R (gas phase, electronic energies; relative to separate molecules; lowest routes found; machine-learned potential, ±0.04 eV)

R = dihydroxyboryl: C=CC(=C)C.OB(O)/C=C/CCl → CC1=CC[C@@H](B(O)O)[C@H](CCl)C1

barrier, reaction energy (eV)
- formyl  0.79  -1.87
- 2-thienyl  0.92  -1.87
- cyanomethyl  0.93  -2.05
- 4-pyridyl  0.96  -1.90
- fluoromethyl  0.97  -2.03
- H  0.98  -1.98
- aminomethyl  1.02  -1.91
- dihydroxyboryl  1.02  -1.86
- acetamido  1.03  -1.89